Lowest calculated barriers found (gas phase, no zero-point energy; products apart; closed-shell steps only)

From O=C(O)Cc1nccc(C2CO2)n1

| product | reaction energy (kcal/mol) | barrier (kcal/mol) |
|---|---|---|
| O=CCc1ccnc(CC(=O)O)n1 | -21 ± 1 | 56 ± 2 |
| CC(=O)c1ccnc(CC(=O)O)n1 | -28 ± 1 | 63 ± 2 |
| Cc1nccc(C2CO2)n1.O=C=O | -7 ± 1 | 74 ± 1 |
| O=C(O)CC1=NC=C/C(=C2/CO2)N1 | 30 ± 1 | 74 ± 1 |
| O=C1CC2=NC[C@@H](O1)C([C@H]1CO1)=N2 | 63 ± 1 | 114 ± 1 |

From CC(=O)c1nccc(C(=O)O)n1

| product | reaction energy (kcal/mol) | barrier (kcal/mol) |
|---|---|---|
| CC(=O)c1ncccn1.O=C=O | -4 ± 1 | 80 ± 1 |

From O=C(O)c1nccc(Br)n1

| product | reaction energy (kcal/mol) | barrier (kcal/mol) |
|---|---|---|
| Brc1ccncn1.O=C=O | -8 ± 1 | 76 ± 1 |
| O=C=C1N=CC(O)C(Br)=N1 | 51 ± 1 | 113 ± 1 |

From C=Cc1nccc(C(C)=O)n1

| product | reaction energy (kcal/mol) | barrier (kcal/mol) |
|---|---|---|
| C=C=C1N=CCC(C(C)=O)=N1 | 43 ± 1 | 91 ± 1 |
| C/C=C1\N=C=CC(C(C)=O)=N1 | 63 ± 1 | 128 ± 1 |

From O=C(O)c1ccncn1

| product | reaction energy (kcal/mol) | barrier (kcal/mol) |
|---|---|---|
| O=C([O-])c1ccnc[nH+]1 | 21 ± 1 | 21 ± 1 |

From CC(=O)Nc1ccnc(CCl)n1

| product | reaction energy (kcal/mol) | barrier (kcal/mol) |
|---|---|---|
| CC(=O)/N=c1\ccnc(CCl)[nH]1 | 14 ± 1 | 46 ± 1 |
| CC(=O)NC1=CC=N/C(=C/Cl)N1 | 23 ± 1 | 77 ± 1 |
| C=C=O.Nc1ccnc(CCl)n1 | 37 ± 1 | 80 ± 1 |
| C.O=C=Nc1ccnc(CCl)n1 | 19 ± 1 | 88 ± 1 |
| CC(=O)/N=C1/CC=NC(CCl)=N1 | 36 ± 1 | 89 ± 1 |
| CC(=O)/N=C1\CC=NC(CCl)=N1 | 38 ± 1 | 101 ± 1 |

From COCc1ccncn1

| product | reaction energy (kcal/mol) | barrier (kcal/mol) |
|---|---|---|
| C=C1C=CN=CN1.C=O | 26 ± 1 | 67 ± 1 |
| C.O=Cc1ccncn1 | 0 ± 1 | 89 ± 2 |
| C1=NCC=C2COCN12 | 15 ± 1 | 90 ± 1 |
| C1=NCN=C2COCC12 | 15 ± 1 | 92 ± 1 |
| Cc1cncnc1CO | -14 ± 1 | 109 ± 1 |

From C=C(C)c1ccnc(C(N)=O)n1

| product | reaction energy (kcal/mol) | barrier (kcal/mol) |
|---|---|---|
| C=C(C)c1ccnc(C(=N)O)n1 | 12 ± 1 | 49 ± 1 |
| C=C(C)c1ccncn1.N=C=O | 18 ± 1 | 102 ± 1 |
| CC1=C2C=CN=C(N2)C(=O)NC1 | 50 ± 1 | 102 ± 1 |